Calculated relative energies of isomers, eV (gas phase, electronic energies; best shapes found; machine-learned potential, ±0.02 eV)

isomer,energy
CP(C)(=O)CC#N,0.00
CCP(C)(=O)C#N,0.28
C=C=NP(C)(C)=O,0.72
CP(C)(=O)C=C=N,1.04
CP(C)(O)=CC#N,1.05
C=P(C)(O)CC#N,1.66
C=P(C)(C)OC#N,2.28

---

isomer,energy
CC(C)=CN1C[Si]1(C)S,0.00
CC(C)=C[NH+](C)C[Si-]=S,1.18
CC(C)=CN(C)C[Si-]=[SH+],1.30